Calculated start, saddle point and product (electronic energies, gas phase; ±0.02 eV)

CCC(C)(N)N(CO)N=S → C=O.CCC(C)(N)/N=N/S (loss of formaldehyde)

Start (Å)
C 1.52 -2.08 0.33
C 1.09 -0.69 -0.10
C -0.38 -0.37 0.18
C -1.32 -1.34 -0.52
N -0.64 -0.43 1.60
N -0.63 1.02 -0.35
C 0.08 2.17 0.22
O 1.09 2.64 -0.61
N -1.41 1.16 -1.37
S -1.62 2.62 -2.06
H 2.59 -2.20 0.18
H 1.30 -2.26 1.38
H 1.02 -2.85 -0.26
H 1.71 0.06 0.41
H 1.26 -0.54 -1.16
H -2.36 -1.04 -0.38
H -1.12 -1.38 -1.59
H -1.17 -2.32 -0.07
H -1.59 -0.17 1.83
H 0.01 0.11 2.15
H -0.68 2.92 0.42
H 0.54 1.85 1.15
H 0.63 3.08 -1.35

Saddle point (Å), 1.26 eV above the start
C 1.40 -2.24 0.31
C 1.07 -0.83 -0.14
C -0.37 -0.41 0.15
C -1.39 -1.32 -0.49
N -0.60 -0.38 1.58
N -0.49 1.00 -0.39
C 0.41 2.44 0.37
O 1.02 3.05 -0.55
N -1.14 1.14 -1.43
S -1.30 2.68 -2.13
H 2.46 -2.43 0.17
H 1.16 -2.39 1.36
H 0.85 -2.98 -0.27
H 1.74 -0.12 0.35
H 1.23 -0.71 -1.21
H -2.40 -0.93 -0.36
H -1.22 -1.42 -1.56
H -1.33 -2.30 -0.02
H -1.54 -0.08 1.80
H 0.05 0.22 2.06
H -0.52 2.85 0.79
H 1.00 1.88 1.11
H -0.18 3.26 -1.45

Product (Å), +0.74 eV from the start
C 1.21 -2.45 0.26
C 0.95 -1.04 -0.24
C -0.47 -0.53 0.00
C -1.53 -1.42 -0.62
N -0.71 -0.44 1.43
N -0.46 0.86 -0.55
C 1.04 3.17 0.91
O 1.36 3.87 -0.02
N -1.24 1.03 -1.50
S -1.29 2.61 -2.17
H 2.27 -2.69 0.17
H 0.92 -2.54 1.31
H 0.65 -3.19 -0.31
H 1.64 -0.34 0.24
H 1.15 -0.97 -1.31
H -2.51 -0.98 -0.50
H -1.35 -1.56 -1.68
H -1.51 -2.39 -0.12
H -1.64 -0.10 1.61
H -0.06 0.21 1.85
H -0.00 3.10 1.25
H 1.78 2.56 1.45
H -0.32 3.19 -1.44

Changing bonds at start, saddle and product (Å; atoms numbered as listed): N6-C7 1.46, 1.86, 3.11; O8-H23 0.97, 1.51, 2.30; S10-H23 2.40, 1.43, 1.35


C=NC(C)(F)P1CC1 → C=NC(=C)P1CC1.F (loss of hydrogen fluoride)

Start (Å)
C 0.64 -2.13 1.22
N 1.00 -0.91 1.21
C 0.12 0.09 0.70
C -0.13 1.14 1.75
F -1.13 -0.44 0.34
P 1.02 0.83 -0.79
C 0.27 -0.18 -2.13
C -0.41 1.14 -1.90
H -0.33 -2.46 0.86
H 1.33 -2.86 1.60
H 0.81 1.59 2.06
H -0.78 1.92 1.35
H -0.61 0.68 2.62
H -0.26 -1.07 -1.83
H 0.88 -0.28 -3.02
H -0.26 1.92 -2.63
H -1.40 1.11 -1.46

Saddle point (Å), 1.94 eV above the start
C 0.53 -2.17 1.22
N 1.00 -1.00 1.24
C 0.65 0.17 0.80
C -0.35 0.94 1.51
F -1.57 -0.88 0.11
P 1.52 0.74 -0.73
C 0.33 0.02 -1.96
C 0.08 1.46 -1.63
H -0.42 -2.28 0.69
H 1.07 -2.96 1.73
H -0.32 2.01 1.31
H -1.21 0.39 0.94
H -0.44 0.69 2.56
H -0.41 -0.67 -1.54
H 0.77 -0.23 -2.91
H 0.36 2.21 -2.35
H -0.82 1.66 -1.06

Product (Å), +0.52 eV from the start
C 0.51 -2.02 1.44
N 1.28 -1.01 1.30
C 0.75 0.19 0.83
C -0.12 0.93 1.55
F -2.25 -0.51 0.00
P 1.60 0.77 -0.70
C 0.48 0.00 -1.97
C 0.16 1.43 -1.65
H -0.55 -2.01 1.19
H 0.94 -2.94 1.83
H -0.42 1.91 1.23
H -1.56 -0.07 0.44
H -0.46 0.58 2.52
H -0.22 -0.74 -1.62
H 0.95 -0.22 -2.92
H 0.42 2.18 -2.39
H -0.76 1.63 -1.13

Bond lengths, start to saddle to product (Å; atoms in order): C3-F5 1.40, 2.56, 3.19; C4-H12 1.09, 1.17, 2.08; F5-H12 2.59, 1.56, 0.93


C[C@@]1([C@@](C)(N)F)CS1 → CC(=N)C1(C)CS1.F (loss of hydrogen fluoride)

Start (Å)
C -0.87 -1.79 -0.21
C -0.17 -0.52 -0.63
N -0.89 0.10 -1.69
F 1.13 -0.92 -1.08
C 0.13 0.49 0.47
C 0.74 1.79 -0.01
C 0.59 -0.02 1.78
S -1.10 0.66 1.80
H -0.93 -2.44 -1.08
H -1.87 -1.57 0.15
H -0.31 -2.31 0.55
H -1.12 -0.56 -2.41
H -0.37 0.86 -2.10
H 1.03 2.40 0.84
H 0.03 2.36 -0.60
H 1.63 1.58 -0.61
H 0.66 -1.08 1.94
H 1.33 0.57 2.31

Saddle point (Å), 1.69 eV above the start
C -0.96 -1.79 -0.18
C -0.45 -0.45 -0.55
N -0.43 -0.12 -1.81
F 1.83 -0.37 -1.12
C -0.04 0.55 0.46
C 0.53 1.86 -0.01
C 0.35 0.03 1.78
S -1.34 0.68 1.78
H -1.70 -2.13 -0.90
H -1.39 -1.82 0.82
H -0.09 -2.46 -0.24
H -0.67 -0.84 -2.47
H 0.47 0.36 -2.01
H 0.66 2.51 0.85
H -0.15 2.35 -0.71
H 1.48 1.65 -0.49
H 0.45 -1.04 1.91
H 1.08 0.63 2.31

Product (Å), +0.03 eV from the start
C -0.98 -1.91 -0.07
C -0.41 -0.58 -0.46
N -0.23 -0.24 -1.68
F 0.79 1.76 -3.06
C 0.00 0.38 0.60
C 0.80 1.58 0.17
C 0.25 -0.16 1.97
S -1.33 0.71 1.83
H -1.49 -2.37 -0.92
H -1.68 -1.81 0.75
H -0.18 -2.58 0.25
H -0.55 -0.97 -2.32
H 0.43 1.07 -2.52
H 1.05 2.18 1.04
H 0.25 2.19 -0.54
H 1.72 1.26 -0.32
H 0.17 -1.23 2.14
H 1.00 0.35 2.55

Changing bonds at start, saddle and product (Å; atoms numbered as listed): C2-F4 1.43, 2.35, 3.70; N3-H13 1.01, 1.04, 1.69; F4-H13 2.54, 1.78, 0.95